Easiest reactions found, calculated (gas phase, electronic energies; ±0.6 kcal/mol)

product, reaction energy, barrier (kcal/mol)

# CC1=N[C@]2(F)OC[C@]12C
CC1=C(C)N=C(F)OC1	-31.1	32.4  (ring opening)
C[C@H]1N=C(F)[C@]1(C)C=O	-13.9	62.4